Lowest calculated barriers found (electronic energies, gas phase; reactants and products apart; closed-shell steps only)

From C=CCC1(C(C)=O)CO1
  C=CCCC(=O)C(C)=O   activation energy 229 ± 2 kJ/mol; ΔE = -90 ± 2 kJ/mol
  C=CCC(C=O)C(C)=O   activation energy 236 ± 8 kJ/mol; ΔE = -78 ± 2 kJ/mol
  C=C/C=C(/CO)C(C)=O   activation energy 258 ± 2 kJ/mol; ΔE = -54 ± 2 kJ/mol
  C[C@@]1(O)CC=C[C@]12CO2   activation energy 260 ± 2 kJ/mol; ΔE = -23 ± 2 kJ/mol
  C=CCC1(C(=C)O)CO1   activation energy 293 ± 2 kJ/mol; ΔE = 43 ± 2 kJ/mol  ([1,3] hydrogen shift)

---

From CBCCOC.Cc1csc(=O)n1C
  C/N=C(\C)CB(C)CCOC.O=C=S   activation energy 165 ± 4 kJ/mol; ΔE = -21 ± 4 kJ/mol
  C.COCCB(C)n1c(C)csc1=O   activation energy 279 ± 4 kJ/mol; ΔE = -142 ± 4 kJ/mol

---

From C=CC(=O)P(N)C(C)N
  C=C.CC1NC(=O)P1N   activation energy 349 ± 3 kJ/mol; ΔE = 41 ± 3 kJ/mol  (loss of ethylene)
  C=CC=O.CC1NP1N   activation energy 374 ± 9 kJ/mol; ΔE = 97 ± 3 kJ/mol
  CC1NCCC(=O)P1N   activation energy 433 ± 3 kJ/mol; ΔE = -60 ± 3 kJ/mol

---

From CS/C=C(\C)N.PC=C=C1NN1
  CSCC(C)=N.PC=C=C1NN1   activation energy 145 ± 4 kJ/mol; ΔE = -12 ± 4 kJ/mol